Isomers, calculated energies in eV (gas phase, no zero-point energy; best shapes found; machine-learned potential)

C[C@@]1(S)C[C@@H](Cl)SCN1 < C[C@@]1([S-])C[C@@H](Cl)SC[NH2+]1 ≈ C=N[C@](C)(S)C[C@H](S)Cl < CC(S)(/C=C/Cl)NCS
0.00, 0.82 ± 0.03, 0.82 ± 0.03, 0.92 ± 0.03

CCC(C)C(=S)C(O)O < CC[C@@H](C)[C@]1(S)O[C@H]1O < CC[C@@H](C)[C@@]1(S)O[C@@H]1O
0.00, 0.57 ± 0.03, 0.64 ± 0.03

C[C@@]1(O)CO[C@H](F)C1 < CC(O)(/C=C/F)CO < C[C@@]1(O)CO[C@H]1CF < C[C@@]1(CO)O[C@@H]1CF
0.00, 0.89 ± 0.02, 1.28 ± 0.02, 1.37 ± 0.02

C[C@H](N)C(=O)[C@@H](C)F < CC(=N)OCC(C)F < CC(=N)[C@@H](O)[C@@H](C)F < C[C@@H](F)[C@@H]1O[C@]1(C)N
0.00, 0.05 ± 0.02, 0.19 ± 0.02, 0.71 ± 0.02

C=C=C=C/C(C=C)=C\CC < C=C=C=CC(=C=C)CCC < C=C1CC#CC=C1CCC
0.00, 0.47 ± 0.02, 0.55 ± 0.02

CPC#C/N=C(/Br)C1CCO1 < CPC1=C=N/C(Br)=C/OCC1 < C[PH]#CC#[N+]/C(Br)=C\CC[O-]
0.00, 1.13 ± 0.03, 1.93 ± 0.09